Calculated reactions and barriers (gas phase, electronic energies; reactants and products apart; closed-shell steps only; machine-learned potential)

C[C@@:1]12C(=C=O)C[C@@H:3]1[O:2]2 → C[CH:1]1C(=C=O)C[C:3]1=[O:2] (rearrangement): broken C1–O2, C3–H4; formed C1–H4; ΔE = -27.9 ± 0.3 kcal/mol, activation energy 34.1 ± 0.3 kcal/mol

C[C@:1]12[O:2][C@H:3]1C[C:4]2=C=O → C[C:1](=[O:2])[CH:3]1C[C:4]1=C=O (rearrangement): broken C1–C4, O2–C3; formed C3–C4; ΔE = -19.0 ± 0.3 kcal/mol, activation energy 47.3 ± 0.3 kcal/mol

CN[C:1](N)=[S:2].O1SC(=[NH:3])[NH:4]1 → CN[CH:1](N)[S:2][NH:3]C1=[N:4]OS1 (addition): broken N4–H5; formed C1–H5, S2–N3; ΔE = +8.2 ± 0.7 kcal/mol, activation energy 52.1 ± 0.7 kcal/mol

C/[S+]=[C:1](/CC(C)(C)C)O[BH2-:2]C → CS[CH:1](CC(C)(C)C)O[BH:2]C ([1,3] hydrogen shift): broken B2–H3; formed C1–H3; ΔE = -30.7 ± 0.8 kcal/mol, activation energy 16.1 ± 0.8 kcal/mol

C/[S+]=C(\O[BH2-:3][CH3:2])[CH2:1]C(C)(C)C → CS/C(O[BH2:3])=[CH:1]\C(C)(C)C.[CH4:2] (loss of methane): broken C1–H4, C2–B3; formed H4–C2; ΔE = +2.2 ± 0.8 kcal/mol, activation energy 44.3 ± 0.8 kcal/mol

C[BH2-]O/C(=[S+]\C)[CH2:1][C:2](C)(C)[CH3:3] → C[BH2-]O/C(=[S+]\C)[CH:1]=[C:2](C)C.[CH4:3] (loss of methane): broken C1–H4, C2–C3; formed C3–H4; ΔE = +18.7 ± 0.8 kcal/mol, activation energy 95.2 ± 0.8 kcal/mol

F/C(=C\CCl)[CH:2]([OH:1])[F:3] → F/C(=C\CCl)[CH:2]=[O:1].[FH:3] (loss of hydrogen fluoride): broken O1–H4, C2–F3; formed F3–H4; ΔE = +8.9 ± 0.6 kcal/mol, activation energy 45.0 ± 0.6 kcal/mol

O[CH:1](F)/C(F)=C/[CH2:2][Cl:3] → O/[C:1](F)=C(/F)C=[CH2:2].[ClH:3] (loss of hydrogen chloride): broken C1–H4, C2–Cl3; formed Cl3–H4; ΔE = +21.2 ± 0.6 kcal/mol, activation energy 65.6 ± 0.6 kcal/mol

O[CH:1](F)/C(F)=C/[CH2:2][Cl:3] → O/[C:1](F)=C(\F)C=[CH2:2].[ClH:3] (loss of hydrogen chloride): broken C1–H4, C2–Cl3; formed Cl3–H4; ΔE = +18.5 ± 0.6 kcal/mol, activation energy 65.8 ± 0.6 kcal/mol

F[CH:2]([OH:1])/[C:3](F)=C/CCl → F/[CH:3]=C\CCl.F[CH:2]=[O:1] (fragmentation): broken O1–H4, C2–C3; formed C3–H4; ΔE = +8.2 ± 0.6 kcal/mol, activation energy 86.4 ± 0.6 kcal/mol

F[CH:2]([OH:1])/[C:3](F)=[CH:4]/CCl → F[C@@H:2]1[C@@:3](F)([OH:1])[C@@H:4]1CCl (rearrangement): broken O1–C2; formed O1–C3, C2–C4; ΔE = +15.6 ± 0.6 kcal/mol, activation energy 88.1 ± 2.1 kcal/mol

C(C=C1C[CH2:2]1)#[N:1] → C(=CC1=[CH:2]C1)=[NH:1] ([1,5] hydrogen shift): broken C2–H3; formed N1–H3; ΔE = +38.9 ± 0.4 kcal/mol, activation energy 75.0 ± 0.4 kcal/mol

C(#[N:1])[CH:2]=C1CC1 → C(=[NH:1])=[C:2]=C1CC1 (rearrangement): broken C2–H3; formed N1–H3; ΔE = +38.8 ± 0.4 kcal/mol, activation energy 108.5 ± 0.4 kcal/mol

CC1=[CH:3][N:4]1N.COC(=O)[O:1][NH2:2] → C/C([CH:3]=[NH:2])=[N:4]\N.COC(=O)[OH:1] (exchange): broken O1–N2, N2–H5, C3–N4; formed O1–H5, N2–C3; ΔE = -105.4 ± 0.8 kcal/mol, activation energy 46.5 ± 2.1 kcal/mol

C/[CH:1]=C(\N)C(Cl)=[C:2]=O → C[CH:1]1C(N)=C(Cl)[C:2]1=O (ring closure (ring of 4)): formed C1–C2; ΔE = -15.8 ± 0.6 kcal/mol, activation energy 12.7 ± 0.6 kcal/mol

N/C(=C\[CH3:1])C(Cl)=[C:2]=O → N/C(C=[CH2:1])=C(\Cl)[CH:2]=O ([1,5] hydrogen shift): broken C1–H3; formed C2–H3; ΔE = -12.6 ± 0.6 kcal/mol, activation energy 59.5 ± 2.1 kcal/mol

C/[CH:1]=[C:2](\N)[C:3](Cl)=[C:4]=O → C[CH:1]1[C:2](=[NH2+])[C:4]([O-])=[C:3]1Cl (rearrangement): broken C2–C3; formed C1–C3, C2–C4; ΔE = +10.8 ± 0.6 kcal/mol, activation energy 61.7 ± 0.6 kcal/mol

C/C=C(/C(Cl)=[C:2]=[O:3])[NH2:1] → C/C=C1/C(Cl)=[C:2]([OH:3])[NH:1]1 (rearrangement): broken N1–H4; formed N1–C2, O3–H4; ΔE = +15.0 ± 0.6 kcal/mol, activation energy 65.5 ± 0.6 kcal/mol

C/C=C(\[NH2:1])[C:2](Cl)=[C:3]=O → C/C=C1\[NH:1][C:3](=O)[CH:2]1Cl (rearrangement): broken N1–H4; formed N1–C3, C2–H4; ΔE = -15.2 ± 0.6 kcal/mol, activation energy 69.2 ± 0.6 kcal/mol

O/[CH:2]=C1\CC=NC1=[CH2:1] → O[CH:2]1C2=C(N=CC2)[CH2:1]1 (ring closure (ring of 4)): formed C1–C2; ΔE = +27.6 ± 0.6 kcal/mol, activation energy 51.3 ± 0.6 kcal/mol

C=C1N=CC/[C:1]1=C\[OH:2] → C=C1N=CC[CH:1]1C=[O:2] ([1,3] hydrogen shift): broken O2–H3; formed C1–H3; ΔE = -5.6 ± 0.6 kcal/mol, activation energy 64.4 ± 0.6 kcal/mol

O/C=C1/C(=[CH2:1])N=C[CH2:2]1 → O/C=C1/C([CH3:1])=NC=[CH:2]1 ([1,5] hydrogen shift): broken C2–H3; formed C1–H3; ΔE = -8.9 ± 0.6 kcal/mol, activation energy 78.8 ± 0.6 kcal/mol

ClC1C([SH:1])=[N:2]1.S=CC[C:3]1=[CH:4]C1 → S=CC[C:3]1([N:2]2C(=[S:1])C2Cl)C[CH2:4]1 (addition): broken S1–H5; formed N2–C3, H5–C4; ΔE = -50.8 ± 0.8 kcal/mol, activation energy 12.6 ± 0.8 kcal/mol

C1=C([CH2:4]C=[S:3])C1.S[C:1]1=[N:2]C1Cl → S[C@:1]1([S:3]/C=[CH:4]/C2=CC2)[C@H](Cl)[NH:2]1 (addition): broken C4–H5; formed C1–S3, N2–H5; ΔE = -24.9 ± 0.8 kcal/mol, activation energy 17.4 ± 0.8 kcal/mol

C1=C(C[CH:4]=[S:3])C1.SC1=[N:1][CH:2]1Cl → SC1=[C:2](Cl)[N:1]1[CH:4](CC1=CC1)[SH:3] (addition): broken C2–H5; formed N1–C4, H5–S3; ΔE = +14.9 ± 0.8 kcal/mol, activation energy 27.4 ± 0.8 kcal/mol

S=C[CH2:3]C1=[CH:4]C1.S[C:1]1=[N:2]C1Cl → S=C/[CH:3]=C1/C[C@H:4]1[N:2]1[C@@H](Cl)[C@H:1]1S (addition): broken C3–H5; formed C1–H5, N2–C4; ΔE = -38.5 ± 0.8 kcal/mol, activation energy 28.1 ± 0.8 kcal/mol

S=CC[C:3]1=[CH:4]C1.SC1=[N:1][CH:2]1Cl → S=CC[C@H:3]1C[C@@H:4]1[N:1]1C(S)=[C:2]1Cl (addition): broken C2–H5; formed N1–C4, H5–C3; ΔE = -7.8 ± 0.8 kcal/mol, activation energy 31.1 ± 0.8 kcal/mol

N[PH:1]CC(N=O)=[C:2]=S → [NH2+]=[P:1]C/C(=N\[O-])[CH:2]=S ([1,4] hydrogen shift): broken P1–H3; formed C2–H3; ΔE = +11.6 ± 2.1 kcal/mol, activation energy 19.0 ± 2.1 kcal/mol

NP[CH2:1]C(N=[O:3])=[C:2]=S → NP[CH:1]1/C(=N\[OH:3])[C:2]1=S (rearrangement): broken C1–H4; formed C1–C2, O3–H4; ΔE = +12.6 ± 0.6 kcal/mol, activation energy 38.0 ± 0.6 kcal/mol

CC[O:1][CH2:2]N=[C:3]=O → CC[O:1][C:3](=O)N=[CH2:2] ([1,3] shift of a group): broken O1–C2; formed O1–C3; ΔE = +0.9 ± 0.5 kcal/mol, activation energy 49.9 ± 0.5 kcal/mol

C[CH2:1][O:2][CH2:3]N=[C:4]=O → C[CH:1]=[O:2].O=[CH:4]N=[CH2:3] (loss of acetaldehyde): broken C1–H5, O2–C3; formed C4–H5; ΔE = +26.9 ± 0.5 kcal/mol, activation energy 56.8 ± 0.5 kcal/mol

O=C=NC[O:3][CH2:2][CH3:1] → O=C=NC[OH:3].[CH2:1]=[CH2:2] (loss of ethylene): broken C1–H4, C2–O3; formed O3–H4; ΔE = +18.9 ± 0.5 kcal/mol, activation energy 72.0 ± 0.5 kcal/mol

C[CH2:1]OCN=[C:2]=[O:3] → C[CH:1]1OCN=[C:2]1[OH:3] (rearrangement): broken C1–H4; formed C1–C2, O3–H4; ΔE = -2.4 ± 0.5 kcal/mol, activation energy 82.2 ± 0.5 kcal/mol

C[CH2:1][O:2][CH2:3]N=C=O → C[CH3:1].O=C=N[CH:3]=[O:2] (loss of ethane): broken C1–O2, C3–H4; formed C1–H4; ΔE = -1.5 ± 0.5 kcal/mol, activation energy 91.0 ± 2.1 kcal/mol

O=[C:3]=[N:2]COC[CH3:1] → O=[C:3]1[CH2:1]COC[NH:2]1 (rearrangement): broken C1–H4; formed C1–C3, N2–H4; ΔE = -9.9 ± 0.5 kcal/mol, activation energy 94.0 ± 0.5 kcal/mol

CC1(F)N=C1[NH2:3].O=[CH:1][O:2]NS → CC1(F)N=C1[NH:3][CH:1]=O.SN[OH:2] (exchange): broken C1–O2, N3–H4; formed C1–N3, O2–H4; ΔE = +7.4 ± 0.8 kcal/mol, activation energy 50.0 ± 0.8 kcal/mol